Lowest calculated barriers found (gas phase, no zero-point energy; reactants and products apart; closed-shell steps only; machine-learned potential)

C=C1C=CC(N)OC1

| product | barrier (eV) | reaction energy (eV) | kind |
|---|---|---|---|
| C=C(/C=C\C=N)CO | 2.58 ± 0.02 | 0.59 ± 0.02 |  |
| C=C1CO[C@]2(N)C[C@H]12 | 2.79 ± 0.03 | 0.58 ± 0.02 |  |
| CC1=CC=C(N)OC1 | 2.93 ± 0.02 | -0.30 ± 0.02 | [1,5] hydrogen shift |
| C=C1CO[C@H]2N[C@H]2C1 | 3.53 ± 0.02 | 0.84 ± 0.02 |  |
| CC1=C[C@H]2N[C@H]2OC1 | 3.60 ± 0.09 | 0.71 ± 0.02 |  |
| C1=C2CNC(C1)OC2 | 4.60 ± 0.02 | 2.04 ± 0.02 |  |


CN1SCCP1S

| product | barrier (eV) | reaction energy (eV) | kind |
|---|---|---|---|
| C[NH+]1SCCP1[S-] | 1.14 ± 0.02 | 0.29 ± 0.02 | [1,3] hydrogen shift |
| CCSN(C)P=S | 2.48 ± 0.02 | -0.18 ± 0.02 |  |
| CN1P=CCS1.S | 2.57 ± 0.02 | 1.60 ± 0.02 | loss of hydrogen sulfide |
| C=NP(S)CCS | 2.70 ± 0.09 | 0.31 ± 0.02 |  |
| C/N=P/CCSS | 2.74 ± 0.02 | 0.90 ± 0.02 |  |
| CNSC/C=P\S | 2.78 ± 0.02 | 1.12 ± 0.02 |  |
| CNP(S)CC=S | 2.91 ± 0.02 | 0.25 ± 0.02 |  |


C#[N+][O-].N#Cc1ccc(CN=C=S)cc1

| product | barrier (eV) | reaction energy (eV) | kind |
|---|---|---|---|
| N#Cc1ccc(C/N=c2\oncs2)cc1 | 0.59 ± 0.05 | -1.54 ± 0.05 | [3+2] cycloaddition |
| N#Cc1ccc(Cn2cnoc2=S)cc1 | 1.05 ± 0.05 | -2.22 ± 0.05 | [3+2] cycloaddition |
| C#N.N#Cc1ccc(CN([O-])C#[S+])cc1 | 2.59 ± 0.05 | 0.93 ± 0.05 | substitution at oxygen |


O=C(F)C1=CON1.[SiH3]C1NN1

| product | barrier (eV) | reaction energy (eV) | kind |
|---|---|---|---|
| F/C(O[SiH2]C1NN1)=C1/CON1 | 1.57 ± 0.03 | -1.09 ± 0.03 | addition |
| FC(O[SiH2]C1NN1)C1=CON1 | 1.72 ± 0.03 | -1.32 ± 0.03 | addition |
| O/C(F)=C1/NOC1[SiH2]C1NN1 | 2.16 ± 0.03 | 0.01 ± 0.03 | addition |
| O/C(F)=C1/NOC1C1([SiH3])NN1 | 2.64 ± 0.03 | -0.33 ± 0.03 | addition |


B[C@H]1OC[C@@H]1F

| product | barrier (eV) | reaction energy (eV) | kind |
|---|---|---|---|
| [BH3-]C1(F)C=[O+]C1 | 1.45 ± 0.02 | 1.36 ± 0.02 |  |
| BC1=CCO1.F | 2.44 ± 0.02 | 0.35 ± 0.02 | loss of hydrogen fluoride |
| FBCC1CO1 | 2.57 ± 0.02 | -2.43 ± 0.02 |  |
| BC=O.C=CF | 3.13 ± 0.02 | 0.47 ± 0.02 | retro-[2+2] cycloaddition |


CCOC(=S)Br

| product | barrier (eV) | reaction energy (eV) | kind |
|---|---|---|---|
| C=C.O=C(S)Br | 1.79 ± 0.02 | 0.50 ± 0.02 | loss of ethylene |
| CCSC(=O)Br | 2.01 ± 0.02 | -0.77 ± 0.02 | [1,3] shift of a group |


P.[SiH3]CN=C=S

| product | barrier (eV) | reaction energy (eV) | kind |
|---|---|---|---|
| [SiH3]CNC(P)=S | 2.26 ± 0.02 | -0.59 ± 0.02 | addition |
| [SiH3]C/N=C(\P)S | 2.59 ± 0.02 | -0.18 ± 0.02 | addition |
| [SiH3]C/N=C/SP | 2.60 ± 0.02 | -0.56 ± 0.02 | addition |


CCN(C)C(=O)C#N

| product | barrier (eV) | reaction energy (eV) | kind |
|---|---|---|---|
| CC1C(=N)C(=O)N1C | 3.36 ± 0.09 | 0.45 ± 0.02 |  |
| C=C.CNC(=O)C#N | 3.77 ± 0.02 | 0.99 ± 0.02 | loss of ethylene |
| CN1CCC(=N)C1=O | 3.99 ± 0.03 | -0.40 ± 0.02 |  |
| CCN1CC(=N)C1=O | 4.10 ± 0.03 | 0.67 ± 0.02 |  |